Easiest reactions found, calculated (electronic energies, gas phase; reactants and products apart; closed-shell steps only; from a machine-learned potential)

Start: C=C=C(F)C1=C(O)CCC1=O
  C=CC(F)=C1C(=O)CCC1=O   activation energy 19.3 ± 0.8 kcal/mol, ΔE -18.6 ± 0.8 kcal/mol  ([1,5] hydrogen shift)
  C=C1C(F)=C2C(=O)CCC12O   activation energy 53.3 ± 0.8 kcal/mol, ΔE +16.5 ± 0.8 kcal/mol  (ring closure (ring of 4))
  C#C/C(F)=C1\C(=O)CCC1O   activation energy 90.1 ± 0.8 kcal/mol, ΔE +15.4 ± 0.8 kcal/mol  ([1,5] hydrogen shift)
  C=C=C(F)C(=C=O)C(=O)CC   activation energy 91.3 ± 0.8 kcal/mol, ΔE +19.7 ± 0.8 kcal/mol
  C=C=C(F)C1=C(O)CC=C1O   activation energy 102.9 ± 0.8 kcal/mol, ΔE +17.9 ± 0.8 kcal/mol  ([1,5] hydrogen shift)
Start: C=CC(=C)[C@](C)(F)O[C@@H](C)O
  C=CC(=C)C(C)(O)F.CC=O   activation energy 46.1 ± 0.8 kcal/mol, ΔE +10.1 ± 0.8 kcal/mol  (loss of acetaldehyde)
  C=C[C@@]1(C)O[C@H](C)O[C@@]1(C)F   activation energy 52.5 ± 0.8 kcal/mol, ΔE -13.3 ± 0.8 kcal/mol
  C=C[C@]1(C)C[C@@H](O)O[C@@]1(C)F   activation energy 68.8 ± 2.1 kcal/mol, ΔE -19.2 ± 0.8 kcal/mol
  C=C1CCO[C@H](C)O[C@@]1(C)F   activation energy 69.5 ± 0.8 kcal/mol, ΔE -11.9 ± 0.8 kcal/mol
  C=C1CC[C@](C)(O)O[C@@]1(C)F   activation energy 102.8 ± 0.8 kcal/mol, ΔE -22.2 ± 0.8 kcal/mol
Start: C=C(F)O/C(N)=C(\F)C=S
  C=C(F)OC(=N)/C(F)=C\S   activation energy 6.8 ± 0.7 kcal/mol, ΔE +0.9 ± 0.7 kcal/mol  ([1,5] hydrogen shift)
  CC(=O)F.N#C/C(F)=C\S   activation energy 40.8 ± 0.7 kcal/mol, ΔE -16.4 ± 0.7 kcal/mol
  N[C@]12O[C@]1(F)CSC=C2F   activation energy 45.3 ± 0.7 kcal/mol, ΔE +29.5 ± 0.7 kcal/mol
  N/C(CC(=O)F)=C(/F)C=S   activation energy 56.1 ± 0.7 kcal/mol, ΔE -34.7 ± 0.7 kcal/mol  ([1,3] shift of a group)
  C#CF.NC(=O)C(F)C=S   activation energy 71.5 ± 0.7 kcal/mol, ΔE +35.3 ± 0.7 kcal/mol
Start: C/N=C1/C[SiH](O)C=N1
  CNC1=[N+]=C[SiH]([O-])C1   activation energy 37.3 ± 0.6 kcal/mol, ΔE +21.6 ± 0.6 kcal/mol  ([1,5] hydrogen shift)
  CNC1=NC=[Si](O)C1   activation energy 57.9 ± 0.6 kcal/mol, ΔE +20.8 ± 0.6 kcal/mol  ([1,5] hydrogen shift)
  CNC1=C[SiH](O)C=N1   activation energy 63.0 ± 0.6 kcal/mol, ΔE -2.1 ± 0.6 kcal/mol  ([1,3] hydrogen shift)
  C/N=C(C)\N=C/[SiH]=O   activation energy 66.4 ± 0.6 kcal/mol, ΔE +38.6 ± 0.6 kcal/mol
  C=N/C(C[SiH]=O)=N\C   activation energy 70.2 ± 0.6 kcal/mol, ΔE +32.8 ± 0.6 kcal/mol
  C=NC1=NC[SiH](O)C1   activation energy 73.8 ± 0.6 kcal/mol, ΔE -0.5 ± 0.6 kcal/mol  ([1,5] hydrogen shift)
Start: C=CC[C@H]1CC[C@H](NC)[C@H]1C
  CN[C@H]1C[C@@H]2CCC[C@@H]2[C@@H]1C   activation energy 105.6 ± 0.8 kcal/mol, ΔE -18.1 ± 0.8 kcal/mol
Start: C[C@H]1[C@H](N)[C@H]1ON
  CC(C=O)C(N)N   activation energy 33.8 ± 2.1 kcal/mol, ΔE -59.7 ± 0.5 kcal/mol
  C=CC(CN)ON   activation energy 58.4 ± 0.5 kcal/mol, ΔE -6.2 ± 0.5 kcal/mol
  CC(C=N)CON   activation energy 65.5 ± 0.5 kcal/mol, ΔE -11.9 ± 0.5 kcal/mol
  C[C-]1[C@H]([NH3+])[C@H]1ON   activation energy 74.2 ± 0.5 kcal/mol, ΔE +70.6 ± 0.5 kcal/mol  ([1,3] hydrogen shift)
Start: CNC1(C)CN1C(C)=N
  CNC(C)/C=N/C(C)=N   activation energy 40.2 ± 0.6 kcal/mol, ΔE -10.5 ± 0.6 kcal/mol
  C/N=C(\C)C/N=C(\C)N   activation energy 40.3 ± 0.7 kcal/mol, ΔE -17.3 ± 0.6 kcal/mol
  [CH2-]/[N+](C(C)=N)=C(/C)NC   activation energy 42.8 ± 0.6 kcal/mol, ΔE +31.6 ± 0.6 kcal/mol  (ring opening)
  CC#N.CNC1(C)CN1   activation energy 63.9 ± 0.6 kcal/mol, ΔE +9.1 ± 0.6 kcal/mol
Start: C=N[C@H]1C2=C[C@@H]21.CC(Cl)N1OS1
  C=N[C@@H]1C=C/C1=[N+](\O[S-])[C@H](C)Cl   activation energy 12.2 ± 0.8 kcal/mol, ΔE -67.9 ± 0.8 kcal/mol
Start: CC(C)C([SiH3])ONCCO
  CC(C)C=O.OCCN[SiH3]   activation energy 43.1 ± 0.7 kcal/mol, ΔE -43.0 ± 0.7 kcal/mol
Start: CC12[CH-][S+]1O2.N=C1CNC1N
  C[C@]1(NC2=CN[C@@H]2N)CSO1   activation energy 45.5 ± 0.8 kcal/mol, ΔE -16.4 ± 0.8 kcal/mol
  C[C@H]1OS[C@@H]1N[C@H]1NCC1=N   activation energy 69.0 ± 0.8 kcal/mol, ΔE -16.4 ± 0.8 kcal/mol
Start: CC(=O)C(F)Br.CN1CSC1=O
  C/C(O)=C(\F)Br.CN1CSC1=O   activation energy 64.2 ± 0.9 kcal/mol, ΔE +11.6 ± 0.8 kcal/mol  (hydrogen shift, carried by another molecule)
  CN1C(=O)S[C@H]1[C@](C)(O)[C@H](F)Br   activation energy 81.3 ± 0.8 kcal/mol, ΔE -16.5 ± 0.8 kcal/mol  (addition)
Start: C[C@H](O)C1=NC[C@H](CN)C1
  C[C@@H]1O[C@]12C[C@@H](CN)CN2   activation energy 44.4 ± 0.7 kcal/mol, ΔE +18.6 ± 0.7 kcal/mol
  C[C@H](O)C1=[NH+][CH-][C@H](CN)C1   activation energy 80.4 ± 0.7 kcal/mol, ΔE +40.2 ± 0.7 kcal/mol  ([1,2] hydrogen shift)
  C=N[C@H](/C=C/CN)[C@H](C)O   activation energy 96.1 ± 0.7 kcal/mol, ΔE +26.5 ± 0.7 kcal/mol
  C.NCC1CN=C(C=O)C1   activation energy 100.6 ± 0.7 kcal/mol, ΔE +14.7 ± 0.7 kcal/mol  (loss of methane)
  C=N.CC(O)C1=NCCC1   activation energy 106.6 ± 0.7 kcal/mol, ΔE +22.7 ± 0.7 kcal/mol